Isomers by computed energy, kJ/mol (gas phase, electronic energies; best shapes found; from a machine-learned potential, ±3 kJ/mol)

CCN1N=C(C)[C@](F)(S)[C@H]1O < CCN/N=C(\C)C(F)(S)C=O < CC/N=N/[C@H](C)[C@](F)(S)C=O < C/C=N\N1OC[C@@](F)(S)[C@H]1C
0, 61, 72, 184